Substitution at carbon, calculated (gas phase, no zero-point energy; relative to separate molecules; products in contact; closed-shell steps only; from a machine-learned potential)

reaction energy in kcal/mol
CC(=N)C(C)C.CC(Br)C=O | C/C(=[NH+]/C(C)C=O)C(C)C.[Br-] | -12.2 ± 0.8
C=[N+]=[N-].CSCC#N | C=[N+]=NCC#N.C[S-] | 46.8 ± 2.1
C=[N+](C)[O-].CC#N | C=N[O-].CC#[N+]C | 67.1 ± 2.1
C=[N+](C)[O-].COCCC#N | C=N[O-].C[O+](C)CCC#N | 57.4 ± 0.7
C=[N+](C)[O-].CC(=O)NCC#N | C=[N+](C)OCC#N.CC(=N)[O-] | 48.9 ± 0.8
CC(C)CC#N.CN(C)C | CC(C)C[N+](C)(C)C.[C-]#N | 38.9 ± 0.7